Isomers by computed energy, kJ/mol (electronic energies, gas phase; best shapes found; ±4 kJ/mol)

CC(=O)NNC(C(=O)O)[N+](=O)[O-] < CC(=O)NN/C(C(=O)O)=[N+](\[O-])O < CC(=O)NN/C=[N+](\[O-])OC(=O)O < CC(=O)N/[NH+]=C\C([O-])(O)[N+](=O)[O-]
0, 23, 51, 122